[R]CN=C=S with formonitrile oxide (addition): calculated barriers against R (gas phase, no zero-point energy; relative to separate molecules; lowest routes found; ±1.2 kcal/mol)

R = formyl: C#[N+][O-].O=CCN=C=S → O=CCN(C#[S+])/C=N\[O-]

| R | barrier relative to R = H (kcal/mol) | reaction energy (kcal/mol) |
|---|---|---|
| hydroxy | -8.0 | 19.0 |
| 2-furyl | -2.7 | 21.9 |
| 4-(trifluoromethyl)phenyl | -2.4 | 22.0 |
| cyclobutyl | -1.5 | 22.8 |
| silyl | -1.0 | 23.6 |
| hydroxymethyl | -0.9 | 22.7 |
| formyl | -0.5 | 23.1 |
| H | 0.0 | 23.2 |
| trifluoromethoxy | 1.0 | 23.1 |
(R = H: 27.4 kcal/mol)